Calculated reactions, lowest barriers found (electronic energies, gas phase; products apart; closed-shell steps only)

Reactions of C=C=C=C(N)C(O)CF

| product | barrier (kJ/mol) | reaction energy (kJ/mol) | kind |
|---|---|---|---|
| C=C=CC(=N)C(O)CF | 209 ± 3 | -44 ± 3 | [1,3] hydrogen shift |
| C=C=C=C(N)C(=C)O.F | 285 ± 3 | 27 ± 3 | loss of hydrogen fluoride |
| CC#C[C@]1(N)[C@@H](O)[C@@H]1F | 290 ± 3 | 31 ± 3 |  |
| C=C=C=C(N)/C=C/F.O | 312 ± 3 | 55 ± 3 | loss of water |
| C=C=C=CN.O=CCF | 430 ± 3 | 94 ± 3 |  |

Reactions of C/C=N/C1=C(Cl)OCCC1

| product | barrier (kJ/mol) | reaction energy (kJ/mol) | kind |
|---|---|---|---|
| C[C@H]1N=C2CCCO[C@@]21Cl | 169 ± 3 | 17 ± 3 | ring closure (ring of 4) |
| C=CCC(/N=C/C)C(=O)Cl | 248 ± 3 | -17 ± 3 |  |

Reactions of C=CC1CCOCN1

| product | barrier (kJ/mol) | reaction energy (kJ/mol) | kind |
|---|---|---|---|
| C=CC(CCO)N=C | 277 ± 2 | 47 ± 2 |  |
| C/C=C\CCOC=N | 278 ± 3 | -4 ± 2 |  |
| C[C@H]1[C@H]2C[C@@H]1NCO2 | 300 ± 9 | 41 ± 2 |  |
| C1=NCOCC1.C=C | 327 ± 2 | 85 ± 2 | loss of ethylene |
| C1=C/CNCOCC/1 | 327 ± 9 | 69 ± 2 | [1,3] shift of a group |
| C1=CCOCC1.C=N | 345 ± 2 | 88 ± 2 |  |
| C=CC(C=C)NCO | 377 ± 9 | 66 ± 2 |  |
| C[C@H]1[C@H]2CCO[C@@H]1N2 | 420 ± 3 | 31 ± 2 |  |
| C=C/C=N\COCC | 472 ± 2 | 60 ± 2 |  |